Lowest calculated barriers found (gas phase, no zero-point energy; products apart)

Start: O=C(F)C1=NC=C2CC2C1
1. C=C1C=N[C@]2(C(=O)F)C[C@H]12; barrier 82 ± 3 kJ/mol, ΔE = -104 ± 3 kJ/mol  ([1,5] shift of a group)
2. O=C(F)[C@H]1C[C@@H]2C=C2C=N1; barrier 197 ± 3 kJ/mol, ΔE = 61 ± 3 kJ/mol  ([1,5] hydrogen shift)
3. C=C(/N=C\C1=CC1)C(=O)F; barrier 233 ± 3 kJ/mol, ΔE = 95 ± 3 kJ/mol  (ring opening)
4. O=C(F)C1CC2=C(C=N1)C2; barrier 243 ± 3 kJ/mol, ΔE = 73 ± 3 kJ/mol  ([1,5] hydrogen shift)
5. O=C(F)[C@H]1N=C[C@]23C[C@H]2[C@H]13; barrier 284 ± 3 kJ/mol, ΔE = 12 ± 3 kJ/mol
6. O=C(F)C12CC=C(C=N1)C2; barrier 292 ± 3 kJ/mol, ΔE = 111 ± 3 kJ/mol  ([1,5] shift of a group)
7. O=C(F)C1=NC=CC=CC1; barrier 300 ± 4 kJ/mol, ΔE = -153 ± 3 kJ/mol
8. O=C(F)C1=NC=CCC=C1; barrier 341 ± 9 kJ/mol, ΔE = -128 ± 3 kJ/mol

Start: N[C@H]1OCC[C@H](N)O1
1. N=CCCOC(N)O; barrier 230 ± 2 kJ/mol, ΔE = 46 ± 2 kJ/mol
2. N=COCCC(N)O; barrier 232 ± 2 kJ/mol, ΔE = 31 ± 2 kJ/mol
3. N=COC(N)CCO; barrier 235 ± 2 kJ/mol, ΔE = 33 ± 2 kJ/mol
4. N/C=C/COC(N)O; barrier 253 ± 2 kJ/mol, ΔE = 56 ± 2 kJ/mol
5. N.N[C]CCOC=O; barrier 264 ± 2 kJ/mol, ΔE = 187 ± 2 kJ/mol  (loss of ammonia)

Start: CC1=NCC=CC1=O
1. CC1=[N+]=CCC=C1[O-]; barrier 188 ± 2 kJ/mol, ΔE = 161 ± 9 kJ/mol  ([1,2] hydrogen shift)
2. Cc1[nH+]cccc1[O-]; barrier 203 ± 2 kJ/mol, ΔE = -18 ± 2 kJ/mol  ([1,2] hydrogen shift)
3. CC1=NCC=C=C1O; barrier 304 ± 2 kJ/mol, ΔE = 221 ± 2 kJ/mol  ([1,3] hydrogen shift)
4. Cc1ncccc1O; barrier 363 ± 2 kJ/mol, ΔE = -72 ± 2 kJ/mol  ([1,5] hydrogen shift)
5. C=C1C(=O)CC2CN12; barrier 391 ± 2 kJ/mol, ΔE = 104 ± 2 kJ/mol